Computed reactions, easiest found (gas phase, no zero-point energy; relative to separate molecules; products apart, ions in contact; machine-learned potential)

{"reactant": "CSC#COC#CCO", "reactions_kcal_mol": [{"product": "CSC=C=[O+][C-]=C=CO", "barrier": 49.8, "reaction_energy": 27.3, "error": 2.1, "type": "[1,6] hydrogen shift"}, {"product": "C#COC#CSC.C=O", "barrier": 80.0, "reaction_energy": 21.4, "error": 0.6, "type": "loss of formaldehyde"}]}

---

{"reactant": "C=NC(O)=S.CC1=C[SiH2]1", "reactions_kcal_mol": [{"product": "C/N=C(/O)S[SiH]1C=C1C", "barrier": 8.5, "reaction_energy": -43.2, "error": 0.6, "type": "addition"}, {"product": "C[C@@]12[SiH2][C@@H]1CN=C(O)S2", "barrier": 10.8, "reaction_energy": -42.4, "error": 0.7, "type": "[4+2] cycloaddition"}, {"product": "C[C@@]12CN=C(O)S[C@@H]1[SiH2]2", "barrier": 12.3, "reaction_energy": -42.3, "error": 0.6, "type": "[4+2] cycloaddition"}, {"product": "CC1=C[SiH]1C/N=C(/O)S", "barrier": 19.9, "reaction_energy": -26.6, "error": 0.6, "type": "addition"}, {"product": "C=NC(=O)SC1(C)C[SiH2]1", "barrier": 20.0, "reaction_energy": -31.3, "error": 0.7, "type": "addition"}, {"product": "CC1=C(C/N=C(/O)S)[SiH2]1", "barrier": 23.1, "reaction_energy": -22.3, "error": 0.7, "type": "addition"}]}

---

{"reactant": "C[C@@H]1C(=N)[C@H]1S.S=C1N=C=CO1", "reactions_kcal_mol": [{"product": "C[C@H]1[C@H](S)[C@@]12NC1=NC(=S)O[C@@H]12", "barrier": -0.8, "reaction_energy": -73.1, "error": 2.2, "type": "[2+2] cycloaddition"}, {"product": "C[C@@H]1C(=N)[C@H]1[S-].S=C1N=CC=[O+]1", "barrier": 0.7, "reaction_energy": -42.0, "error": 2.2, "type": "hydrogen transfer between molecules"}]}

---

{"reactant": "CS/C=N/C(C)=N", "reactions_kcal_mol": [{"product": "CSC1N=C(C)N1", "barrier": 44.9, "reaction_energy": 14.7, "error": 0.5, "type": "ring closure (ring of 4)"}, {"product": "CC(=N)N(C)C=S", "barrier": 62.8, "reaction_energy": -5.6, "error": 0.5, "type": "[1,3] shift of a group"}, {"product": "CC#N.CSC=N", "barrier": 63.9, "reaction_energy": 7.5, "error": 0.5}, {"product": "C=C(N)/N=C/SC", "barrier": 71.2, "reaction_energy": 8.5, "error": 0.5, "type": "[1,3] hydrogen shift"}]}